Loss of acetaldehyde: 6 computed examples (gas phase, electronic energies; closed-shell steps only)

(barrier; kcal/mol)
- CCC(=N)N(C)C(C)O → CC/C(N)=N/C.CC=O: 47.3 ± 0.6
- CCOC/C(F)=C(\F)OC → C=C(F)C(F)OC.CC=O: 48.0 ± 0.7
- CCC(=N)N(C)C(C)O → CC=O.CCC(=N)NC: 48.6 ± 0.6
- C=CSC(C)(N=O)OCC → C=CS/C(C)=N/O.CC=O: 49.8 ± 0.7
- CS/C(=C\N)C(C)O → CC=O.CS/C=C\N: 70.4 ± 0.6
- CCOC/C(F)=C(\F)OC → CC=O.CO/C(F)=C(/C)F: 73.7 ± 2.1